Computed reactions, easiest found (gas phase, electronic energies; reactants and products apart; machine-learned potential, ±2 kJ/mol)

Start: C=CC(=C)C.C=CC(C)=O
- CC(=O)C1CC=C(C)CC1: Ea = 68 kJ/mol, ΔE = -179 kJ/mol
- CC(=O)C1CCC=C(C)C1: Ea = 76 kJ/mol, ΔE = -179 kJ/mol
- C=C(C)C1CCC=C(C)O1: Ea = 102 kJ/mol, ΔE = -105 kJ/mol
- C=C(C)C1CC=C(C)OC1: Ea = 117 kJ/mol, ΔE = -97 kJ/mol
- C=CC1(C)CC(C)=CCO1: Ea = 122 kJ/mol, ΔE = -80 kJ/mol
- C=CC1(C)CC=C(C)OC1: Ea = 134 kJ/mol, ΔE = -96 kJ/mol
- C=CC(=C)CC(C)C(C)=O: Ea = 138 kJ/mol, ΔE = -98 kJ/mol
- C=CC(=C)CC(C)(O)C=C: Ea = 142 kJ/mol, ΔE = -34 kJ/mol
- C=C(C)C(=C)C/C=C(/C)O: Ea = 180 kJ/mol, ΔE = -61 kJ/mol

---

Start: C=CC(=C)C.CC(=O)[SiH3]
- CC1=CCC(C)([SiH3])OC1: Ea = 104 kJ/mol, ΔE = -100 kJ/mol
- C/C=C(/C)C[SiH2]C(C)=O: Ea = 123 kJ/mol, ΔE = -131 kJ/mol
- C=CC(=C)CC(C)(O)[SiH3]: Ea = 126 kJ/mol, ΔE = -55 kJ/mol
- CC(=O)[SiH2]CC=C(C)C: Ea = 129 kJ/mol, ΔE = -134 kJ/mol
- C=C=C(C)CC(C)(O)[SiH3]: Ea = 154 kJ/mol, ΔE = -1 kJ/mol
- C=CC(C)(C)OC(=C)[SiH3]: Ea = 160 kJ/mol, ΔE = -17 kJ/mol
- C=C([SiH3])OC(C)C(=C)C: Ea = 164 kJ/mol, ΔE = -41 kJ/mol
- C/C=C(\C)C[SiH2]C(C)=O: Ea = 199 kJ/mol, ΔE = -130 kJ/mol

---

Start: C=CC(=C)C.O=CC[SiH3]
- C/C=C(/C)C[SiH2]CC=O: Ea = 134 kJ/mol, ΔE = -133 kJ/mol
- C=C=C(C)CC(O)C[SiH3]: Ea = 177 kJ/mol, ΔE = -1 kJ/mol
- C=C(C)CCO/C=C/[SiH3]: Ea = 185 kJ/mol, ΔE = -25 kJ/mol
- CC(C)=CC[SiH2]CC=O: Ea = 211 kJ/mol, ΔE = -130 kJ/mol
- C=C(C)CCC(=O)C[SiH3]: Ea = 225 kJ/mol, ΔE = -111 kJ/mol
- C=CC(C)(C)[SiH2]CC=O: Ea = 253 kJ/mol, ΔE = -109 kJ/mol

---

Start: CCCC=O.CS
- CCCC(O)SC: Ea = 146 kJ/mol, ΔE = -61 kJ/mol
- CCCC(=O)SC.[H][H]: Ea = 242 kJ/mol, ΔE = -5 kJ/mol
- CCC.CSC=O: Ea = 263 kJ/mol, ΔE = -31 kJ/mol
- CCCC(S)OC: Ea = 306 kJ/mol, ΔE = -20 kJ/mol

---

Start: CC(=O)CF.CS
- CSC(C)(O)CF: Ea = 147 kJ/mol, ΔE = -53 kJ/mol
- C.CSC(=O)CF: Ea = 292 kJ/mol, ΔE = -37 kJ/mol
- COC(C)(S)CF: Ea = 313 kJ/mol, ΔE = -10 kJ/mol

---

Start: CC(=O)Br.CS
- Br.CSC(C)=O: Ea = 68 kJ/mol, ΔE = -26 kJ/mol
- CSC(C)(O)Br: Ea = 163 kJ/mol, ΔE = -22 kJ/mol

---

Start: CS.O=CCBr
- CSC(O)CBr: Ea = 135 kJ/mol, ΔE = -71 kJ/mol
- CSC(=O)CBr.[H][H]: Ea = 245 kJ/mol, ΔE = 1 kJ/mol
- CBr.CSC=O: Ea = 259 kJ/mol, ΔE = -40 kJ/mol

---

Start: CC=O.CS
- CSC(C)O: Ea = 147 kJ/mol, ΔE = -62 kJ/mol
- C.CSC=O: Ea = 270 kJ/mol, ΔE = -41 kJ/mol
- COC(C)S: Ea = 306 kJ/mol, ΔE = -22 kJ/mol
- CC(O)CS: Ea = 316 kJ/mol, ΔE = -68 kJ/mol
- CC(=O)CS.[H][H]: Ea = 349 kJ/mol, ΔE = 30 kJ/mol